Isomers, calculated energies in kJ/mol (gas phase, electronic energies; best shapes found)

isomer,energy
CC/C(CC(C)O)=N/C,0
C/C=C(\CC(C)O)NC,3 ± 3
CC[C@]1(NC)C[C@@]1(C)O,42 ± 3
C/C=C(\[CH-]C(C)O)[NH2+]C,228 ± 3

isomer,energy
C=C(N)BN,0
N=CCBN,8 ± 2
N=BCCN,40 ± 2
CC(N)B=N,53 ± 2
NB1CC1N,98 ± 2
C=[B-](N)C=[NH2+],127 ± 2

isomer,energy
CS(=O)(=[OH+])CC(=O)O,0
CS(=O)(=O)CC(O)=[OH+],4 ± 2
C=S(=O)(O)CC(O)=[OH+],173 ± 2

isomer,energy
C=NSSC1=NOC1=O,0
C=NSSC(=C=O)N=O,44 ± 3
O=C1C2=NOCN1SS2,67 ± 3
C=NSO/N=C1\SC1=O,110 ± 3
O=NC1(CN=S)SC1=O,145 ± 9